Calculated barriers (electronic energies, gas phase; relative to separate molecules)

From CC(=O)N1CC=CN1C
1. C=C/C=[N+](C)\N=C(\C)[O-]; barrier 1.96 ± 0.03 eV  (ring opening)
2. C=N/C=C\C/N=C(\C)O; barrier 2.47 ± 0.03 eV
3. C=N/C=C\C/N=C(/C)O; barrier 2.54 ± 0.03 eV
4. C/N=C\C1CN=C(C)O1; barrier 2.70 ± 0.03 eV  ([3,3] sigmatropic shift)
5. C=C(O)N1CC=CN1C; barrier 2.89 ± 0.03 eV  ([1,3] hydrogen shift)
6. C=N/C=C\CNC(C)=O; barrier 3.04 ± 0.09 eV

* * *

From N#CC1CP1O
1. N=C=CCP=O; barrier 1.29 ± 0.02 eV

* * *

From C/C(CN=S)=C(/N)O
1. CC1(C(=N)O)CN1S; barrier 0.77 ± 0.09 eV
2. CC1(C(N)=O)CN1S; barrier 0.99 ± 0.09 eV
3. CC(/C=N/S)=C(/N)O; barrier 2.08 ± 0.09 eV  ([1,3] hydrogen shift)

* * *

From ONc1co[nH][nH]o1
1. N=N.O=CC(=O)NO; barrier 0.11 ± 0.02 eV  (retro-[4+2] cycloaddition)

* * *

From CC/C=C(/CC)C(=O)CCl
1. C/C=C\C(CC)=C(/O)CCl; barrier 1.49 ± 0.03 eV  ([1,5] hydrogen shift)
2. C=C/C(CC)=C(/CCl)OC; barrier 3.27 ± 0.03 eV  ([1,5] shift of a group)
3. C/C=C\C(=C=O)CC.CCl; barrier 3.35 ± 0.03 eV  (loss of chloromethane)

* * *

From C=CC(C)OC(C)=N
1. C/C=C/CNC(C)=O; barrier 1.63 ± 0.02 eV  ([3,3] sigmatropic shift)
2. C=CC=C.CC(N)=O; barrier 2.20 ± 0.02 eV  (loss of butadiene)
3. CC1=N[C@H](C)[C@H](C)O1; barrier 2.38 ± 0.03 eV
4. C=C1N[C@H](C)[C@H](C)O1; barrier 2.51 ± 0.03 eV
5. C=CC(C)O.CC#N; barrier 2.73 ± 0.02 eV
6. C=CC=C.CC(=N)O; barrier 2.74 ± 0.02 eV  (loss of butadiene)
7. C=C=N.C=CC(C)O; barrier 3.55 ± 0.02 eV

* * *

From N/C=C/C1=CN1.OC(Cl)=C=S
1. N/C=C/C1=[NH+]C1/C([S-])=C(\O)Cl; barrier 0.17 ± 0.03 eV  (addition)
2. N=CC(S/C=C(/O)Cl)C1=CN1; barrier 1.07 ± 0.03 eV  (addition)

* * *

From C/C=C(/OC(N)=C=O)N(C)S
1. C/C=C(/O)N(C)SC([O-])=C=[NH2+]; barrier 1.35 ± 0.04 eV